Calculated relative energies of isomers, eV (electronic energies, gas phase; best shapes found; machine-learned potential, ±0.03 eV)

isomer,energy
F/C=C(/NBr)C1=NCC1,0.00
FCC#CCC/N=N\Br,0.32
FC=C=C1CCN1NBr,1.22